[1,5] hydrogen shift: 6 computed examples (gas phase, electronic energies; closed-shell steps only; from a machine-learned potential)

reaction energy in kJ/mol
CC1C=C(C(=O)F)N=N1>>CC1=NN=C(C(=O)F)C1  -35 ± 3
C=C(C1=NCC=C1)C(C)CC>>C=C(C1=CCC=N1)C(C)CC  +10 ± 3
SC1=C(CCl)C=NC1>>Sc1c[nH]cc1CCl  -59 ± 2
O=CC(=O)C#C/C=C\O>>O=CC=C=CC(=O)C=O  -13 ± 2
O=CC#CC#CF>>O=C=C=C=C=CF  -68 ± 2
CC1=C(C#CCl)C1>>CC1=CC1=C=CCl  -5 ± 2